Easiest reactions found, calculated (gas phase, no zero-point energy; reactants and products apart; closed-shell steps only)

FCBr.O=C=C1BC1Cl
1. O=C=C(CBr)C(Cl)BF; barrier 32.1 ± 0.7 kcal/mol; energy change -78.4 ± 0.6 kcal/mol

C1=C[C@H]2S[C@@H]12.N/C=C(/F)NO
1. N=C[C@@](F)(NO)[C@H]1C[C@@H]2S[C@@H]21; barrier 16.8 ± 0.8 kcal/mol; energy change -46.0 ± 0.8 kcal/mol  (addition)
2. N=C[C@@](F)(NO)[C@@H]1C[C@H]2S[C@@H]12; barrier 20.6 ± 0.8 kcal/mol; energy change -46.0 ± 0.8 kcal/mol  (addition)
3. N[C@@H](/C(F)=N\O)[C@H]1C[C@H]2S[C@@H]12; barrier 28.9 ± 0.8 kcal/mol; energy change -52.6 ± 0.8 kcal/mol  (addition)
4. N[C@@H](/C(F)=N\O)[C@@H]1C[C@@H]2S[C@H]12; barrier 31.6 ± 0.8 kcal/mol; energy change -52.0 ± 0.8 kcal/mol  (addition)

CC[C@@](Cl)(N=O)C1=N[C@@H]1C
1. CCC(Cl)=C=NC(C)N=O; barrier 42.1 ± 0.7 kcal/mol; energy change -7.7 ± 0.7 kcal/mol
2. C=C.CC1N=C1/C(Cl)=N\O; barrier 48.1 ± 0.7 kcal/mol; energy change 14.2 ± 0.7 kcal/mol  (loss of ethylene)
3. C=CC(=N)C(Cl)(CC)N=O; barrier 54.0 ± 2.1 kcal/mol; energy change -19.8 ± 0.7 kcal/mol
4. CC/C(N=O)=C1N=C\1C.Cl; barrier 65.9 ± 2.1 kcal/mol; energy change 11.6 ± 0.7 kcal/mol  (loss of hydrogen chloride)
5. C=C.CCC(Cl)(C#N)N=O; barrier 67.3 ± 0.7 kcal/mol; energy change -4.6 ± 0.7 kcal/mol  (loss of ethylene)

CP1CSNS1.O=C1CPC1
1. CPCC(=O)N1SCP(C)S1; barrier 68.5 ± 0.8 kcal/mol; energy change -27.4 ± 0.8 kcal/mol
2. OC1(CP2CSNS2)CPC1; barrier 72.7 ± 0.8 kcal/mol; energy change -9.4 ± 0.8 kcal/mol  (addition)
3. CPCC(=O)CP1CSNS1; barrier 80.3 ± 0.8 kcal/mol; energy change -21.8 ± 0.8 kcal/mol